Computed reactions, easiest found (electronic energies, gas phase; products apart; closed-shell steps only; machine-learned potential, ±2 kJ/mol)

From O=C(O)C(Br)CCCl
- C=CC(Br)C(=O)O.Cl: activation energy 273 kJ/mol, reaction energy +86 kJ/mol  (loss of hydrogen chloride)
- Cl.O=C1OCCC1Br: activation energy 291 kJ/mol, reaction energy +52 kJ/mol  (loss of hydrogen chloride)
- C=CCl.OC(O)=CBr: activation energy 308 kJ/mol, reaction energy +212 kJ/mol
- ClCCCBr.O=C=O: activation energy 314 kJ/mol, reaction energy -32 kJ/mol  (loss of carbon dioxide)
- OC(O)=C(Br)CCCl: activation energy 317 kJ/mol, reaction energy +93 kJ/mol  ([1,3] hydrogen shift)
- O=C(O)C(CCl)CBr: activation energy 330 kJ/mol, reaction energy -5 kJ/mol
- O.O=C=C(Br)CCCl: activation energy 333 kJ/mol, reaction energy +174 kJ/mol  (loss of water)